Calculated reactions, lowest barriers found (gas phase, electronic energies; closed-shell steps only; from a machine-learned potential, ±0.8 kcal/mol)

CCC(F)[BH2-]/[N+](C)=C(/C)BN
* CCC[BH-](F)/[N+](C)=C(/C)BN, activation energy 46 kcal/mol, ΔE -39 kcal/mol
* CCC(F)[BH2-]/[N+](C)=C/CBN, activation energy 73 kcal/mol, ΔE 4 kcal/mol

---

CC(=O)Nc1cc(-c2ccco2)[nH]n1
* C/C([O-])=N\C1=N[NH+]=C(c2ccco2)C1, activation energy 93 kcal/mol, ΔE 40 kcal/mol  ([1,3] hydrogen shift)